Isomers, calculated energies in kcal/mol (electronic energies, gas phase; best shapes found; ±2 kcal/mol)

isomer,energy
N=C1C=CC=N1,0.0
[NH-]C1=C=CC=[NH+]1,51.0
NC1=C=CC=N1,56.1
NC1=NC=C=C1,58.2